Lowest calculated barriers found (gas phase, no zero-point energy; products apart; closed-shell steps only; from a machine-learned potential)

product, reaction energy, barrier (eV)

Start: CCC1=C(NC)C(N)(N)CC1
CCC1=C(NC)C(=N)CC1.N	+0.21 ± 0.03	2.68 ± 0.03  (loss of ammonia)
CCC1=C(NC)C(N)=CC1.N	+0.52 ± 0.03	3.15 ± 0.03  (loss of ammonia)
C.C=C1CCC(N)(N)/C1=N\C	+0.87 ± 0.03	3.16 ± 0.03  (loss of methane)
CC/C(=C\NC)CCC(=N)N	+0.28 ± 0.03	3.17 ± 0.04


Start: C=C1CCS[SiH2]O1
C=CC(=C)O[SiH2]S	+0.57 ± 0.02	2.98 ± 0.02
C=C(CC)O[SiH]=S	+0.17 ± 0.02	3.30 ± 0.09
C=CCCS[SiH]=O	+0.72 ± 0.02	3.38 ± 0.02
C=C1C[C@@H]2S[Si@@H]2O1.[H][H]	+1.63 ± 0.02	3.41 ± 0.02  (loss of hydrogen)
C#CCCS[SiH2]O	+0.97 ± 0.02	3.47 ± 0.02
C=C1CC[SiH](S)O1	-0.43 ± 0.02	3.84 ± 0.09